Calculated reaction energies (gas phase, electronic energies; reactants and products apart; closed-shell steps only; ±0.03 eV)

{
  "reactant": "C=C(C)C1(C)CC(C)(C)N1",
  "reactions_ev": [
    {
      "product": "C=C(C)C.C=C(C)C(C)=N",
      "reaction_energy": 0.38,
      "type": "retro-[2+2] cycloaddition"
    },
    {
      "product": "C=CC.CC1=NC(C)(C)C1",
      "reaction_energy": 0.75,
      "type": "loss of propene"
    }
  ]
}


{
  "reactant": "CC1=CSSC1.N=C1C2SN12",
  "reactions_ev": [
    {
      "product": "C=C1CSS[C@H]1[C@@]1(N)[C@@H]2SN21",
      "reaction_energy": -0.97,
      "type": "addition"
    },
    {
      "product": "CC1=CSS[C@H]1N[C@@H]1[C@@H]2SN21",
      "reaction_energy": -1.19,
      "type": "addition"
    }
  ]
}


{
  "reactant": "CC=C=CC[C@H](C)[Si@@H](N)O",
  "reactions_ev": [
    {
      "product": "C#CCC.C=C(C)[SiH](N)O",
      "reaction_energy": 1.04
    },
    {
      "product": "C/C=C1/CC[C@H](C)[Si@@H](N)O1",
      "reaction_energy": -1.06
    },
    {
      "product": "CC=C=CCCC.N[SiH]=O",
      "reaction_energy": 1.52
    },
    {
      "product": "C=CCC=C=CC.N[SiH2]O",
      "reaction_energy": 1.44
    }
  ]
}